Easiest computed reactions found for COC(=O)Cc1ccccc1, by partner (gas phase, no zero-point energy; reactants and products apart; closed-shell steps only; from a machine-learned potential, ±1 kcal/mol)

- nitrone → COC(=O)C[C@@]12C=CC=C[C@@H]1CN(C)O2 (barrier 26.6 kcal/mol, reaction energy -0.4 kcal/mol)
- hydrogen sulfide → COC(O)(S)Cc1ccccc1 (barrier 39.3 kcal/mol, reaction energy 5.5 kcal/mol)
- furan → COC(=O)CC1=C[C@@H]2C=C[C@H]1[C@H]1OC=C[C@@H]21 (barrier 40.9 kcal/mol, reaction energy 13.2 kcal/mol)
- boron trifluoride → CF.O=C(Cc1ccccc1)OB(F)F (barrier 55.1 kcal/mol, reaction energy 14.9 kcal/mol)
- dimethylamine → COC(=O)N(C)C.Cc1ccccc1 (barrier 60.4 kcal/mol, reaction energy -10.9 kcal/mol)